Calculated reaction energies (gas phase, no zero-point energy; products apart; ±0.5 kcal/mol)

Reactions of O=CCC(O)CCl
1. C=CO.O=CCCl; energy change 28 kcal/mol
2. O[C@@H]1C[C@H](CCl)O1; energy change 11 kcal/mol
3. O/C=C\C(O)CCl; energy change 6 kcal/mol
4. CC(O)(Cl)CC=O; energy change -6 kcal/mol
5. C=CO.O/C=C\Cl; energy change 32 kcal/mol
6. O[C@@H]1CO[C@H](Cl)C1; energy change -1 kcal/mol
7. C=CO.O/C=C/Cl; energy change 36 kcal/mol
8. C=C(O)CC=O.Cl; energy change 15 kcal/mol  (loss of hydrogen chloride)
9. O=CCC(Cl)CO; energy change 2 kcal/mol
10. CC=O.O=CCCl; energy change 18 kcal/mol  (loss of acetaldehyde)
11. CCl.O=CCC=O; energy change 20 kcal/mol  (loss of chloromethane)